Computed reactions and their energies (electronic energies, gas phase; relative to the pair in contact; products in contact; closed-shell steps only; ±0.02 eV)

{
  "reactant": "CO[SiH2][Si](C)(C)C.[Cl-]",
  "reactions_ev": [
    {
      "product": "CCl.C[Si](C)(C)[SiH2][O-]",
      "reaction_energy": 0.95,
      "type": "substitution at carbon"
    },
    {
      "product": "CCl.CO[SiH2][Si-](C)C",
      "reaction_energy": 2.78,
      "type": "substitution at carbon"
    }
  ]
}